Calculated relative energies of isomers, eV (electronic energies, gas phase; best shapes found; ±0.03 eV)

isomer,energy
COC1=NC(C)=CC(=O)C1C,0.00
CC#CC(=O)C(C)C(=N)OC,1.70
CC#C[C@]1(O)N=C(OC)[C@H]1C,2.43
C=C=C=C(O)C(C)C(=N)OC,2.44

isomer,energy
CN[C@]1(Br)CO[C@@H](Cl)C=C1C,0.00
CN[C@](Br)(C=O)[C@@H](C)/C=C/Cl,0.38
C[C@@H]1[C@@H]2[C@H](Cl)OC[C@@]1(Br)N2C,0.68

isomer,energy
C[C@H]1CCSC[C@@H]1S,0.00
C[C@@H]1[C@@H](S)CS[C@@H]1C,0.05
CC[C@H](C)[C@@H](S)C=S,0.86
CCCCSCC=S,0.88
CSCCC(C)C=S,0.93

isomer,energy
CN1[SiH2]/C(=C/O)C(=O)/C1=N\P,0.00
CN([SiH3])C1=NP/C(=C\O)C1=O,0.30
CN([SiH3])/C(=N/P)C(O)=C=C=O,2.13
CN([SiH3])/C(=[NH+]/P)C(=O)C#C[O-],2.25
CN([SiH3])/C(=N/P)C(=O)C#CO,2.82
CN([SiH3])/C(N=P)=C(/O)C#CO,3.34

isomer,energy
C/N=C1\CCNCC1(C)O,0.00
C=C1N(C)CNCC1(C)O,0.36
C=NCC(C)(O)/C(C)=N/C,0.68
CN1CNC[C@]2(C)O[C@]12C,0.70
C=C(C(C)=O)N(C)CNC,0.77
C=NCC(C)(O)C(=C)NC,0.85

isomer,energy
[SiH3]C1=NCC=CC1,0.00
[SiH3][C@]12C[C@H]1CC=N2,0.21
[SiH3][C@H]1C=C[C@@H]2CN12,0.85
[SiH3][C@H]1C=C[C@H]2CN12,0.86
[SiH2]=C1CC=CCN1,0.94